Calculated reactions (electronic energies, gas phase; closed-shell steps only; machine-learned potential, ±0.03 eV)

{"reactant": "FCC1CB1C#CCl", "reactions_ev": [{"product": "C=CCB(F)C#CCl", "barrier": 0.42}, {"product": "F/C=C/CBC#CCl", "barrier": 0.87}, {"product": "C=C(BC#CCl)CF", "barrier": 2.03}, {"product": "F/C=C/CB=C=CCl", "barrier": 2.14}, {"product": "C=C1CB1C#CCl.F", "barrier": 2.77, "type": "loss of hydrogen fluoride"}]}


{"reactant": "CC[N+](C)(C)CS(C)(=O)=O", "reactions_ev": [{"product": "CC[O+]=S(C)(=O)CN(C)C", "barrier": 2.42, "type": "[1,4] shift of a group"}, {"product": "C=S(=O)(O)C[N+](C)(C)CC", "barrier": 2.8, "type": "[1,3] hydrogen shift"}, {"product": "CC[N+]1(C)CS(C)(=O)(O)C1", "barrier": 3.04}, {"product": "C=S(C)(=O)O.CC=[N+](C)C", "barrier": 3.4}, {"product": "CC[N+](C)(C)S(=O)(=O)CC", "barrier": 3.94}]}